Calculated reactions (gas phase, electronic energies; relative to separate molecules; closed-shell steps only)

{
 "reactant": "COC1C(C)=C1O",
 "reactions_kcal_mol": [
  {
   "product": "CC1=CC1=O.CO",
   "barrier": 43.8,
   "error": 0.3,
   "type": "loss of methanol"
  },
  {
   "product": "C=O.CC1C=C1O",
   "barrier": 46.3,
   "error": 0.3,
   "type": "loss of formaldehyde"
  },
  {
   "product": "C=O.CC1=CC1O",
   "barrier": 48.0,
   "error": 0.4,
   "type": "loss of formaldehyde"
  },
  {
   "product": "COCC(C)=C=O",
   "barrier": 61.3,
   "error": 0.3
  },
  {
   "product": "C=C1C=C1O.CO",
   "barrier": 63.9,
   "error": 0.3,
   "type": "loss of methanol"
  },
  {
   "product": "CO[C@@H]1C(=O)[C@H]1C",
   "barrier": 69.0,
   "error": 0.3
  }
 ]
}

{
 "reactant": "C=C=C1CCC(C)CC1",
 "reactions_kcal_mol": [
  {
   "product": "C=CC(=C)CCC(=C)C",
   "barrier": 65.3,
   "error": 0.4
  },
  {
   "product": "C=CC(C)CCC#CC",
   "barrier": 81.8,
   "error": 0.4
  }
 ]
}

{
 "reactant": "C[C@@H]1O[C][C@]2(N)C[C@H]12",
 "reactions_kcal_mol": [
  {
   "product": "C/C=C\\CC(N)=C=O",
   "barrier": 8.6,
   "error": 0.6
  },
  {
   "product": "C[C@@H]1O[C@H]2N[C@]23C[C@H]13",
   "barrier": 42.5,
   "error": 0.6
  },
  {
   "product": "CCC1=C(N)C1.[C-]#[O+]",
   "barrier": 55.7,
   "error": 0.6,
   "type": "loss of carbon monoxide"
  },
  {
   "product": "C[C@@]12O[C@@H]1[C@]1(N)C[C@@H]12",
   "barrier": 57.3,
   "error": 0.6
  }
 ]
}

{
 "reactant": "CCSC1=C(C)C1=O",
 "reactions_kcal_mol": [
  {
   "product": "C=C.CC1=C(O)C1=S",
   "barrier": 54.3,
   "error": 0.6,
   "type": "loss of ethylene"
  },
  {
   "product": "C=C.CC1C(=O)C1=S",
   "barrier": 64.0,
   "error": 0.6,
   "type": "loss of ethylene"
  },
  {
   "product": "CCOC1=C(C)C1=S",
   "barrier": 64.5,
   "error": 0.9,
   "type": "[1,5] shift of a group"
  },
  {
   "product": "C=C1C(O)=C1SCC",
   "barrier": 77.8,
   "error": 0.6,
   "type": "[1,5] hydrogen shift"
  }
 ]
}

{
 "reactant": "B[C@@H]1O[C@@H](CCN)C1=C",
 "reactions_kcal_mol": [
  {
   "product": "NCC[C@@H]1[O+]=C[C@@]12[BH2-]C2",
   "barrier": 3.5,
   "error": 0.6
  },
  {
   "product": "C=C1BCOC1CCN",
   "barrier": 12.3,
   "error": 0.7
  }
 ]
}

{
 "reactant": "CCP(C)/C=C(/C)OO",
 "reactions_kcal_mol": [
  {
   "product": "CCP(C)CC1(C)OO1",
   "barrier": 61.0,
   "error": 0.6
  }
 ]
}

{
 "reactant": "CC1(C)CC=NC1=O",
 "reactions_kcal_mol": [
  {
   "product": "CC1(C)C=CNC1=O",
   "barrier": 75.7,
   "error": 0.6
  },
  {
   "product": "[C-]#[N+]C(=O)C(C)(C)C",
   "barrier": 81.1,
   "error": 0.6
  },
  {
   "product": "C=C(C)CCN=C=O",
   "barrier": 82.8,
   "error": 0.6
  },
  {
   "product": "C=C(C)C/C=N\\C=O",
   "barrier": 88.9,
   "error": 0.6
  },
  {
   "product": "CC1(C)C=CN=C1O",
   "barrier": 98.9,
   "error": 0.6,
   "type": "[1,5] hydrogen shift"
  }
 ]
}

{
 "reactant": "CC(C)(S)CCBr",
 "reactions_kcal_mol": [
  {
   "product": "Br.C=CC(C)(C)S",
   "barrier": 57.9,
   "error": 0.6,
   "type": "loss of hydrogen bromide"
  },
  {
   "product": "Br.CC1(C)CCS1",
   "barrier": 61.2,
   "error": 0.5,
   "type": "loss of hydrogen bromide"
  },
  {
   "product": "C=C(C)CCBr.S",
   "barrier": 64.5,
   "error": 0.5,
   "type": "loss of hydrogen sulfide"
  },
  {
   "product": "CC(C)=CCBr.S",
   "barrier": 68.3,
   "error": 0.5,
   "type": "loss of hydrogen sulfide"
  },
  {
   "product": "CC(C)=S.CCBr",
   "barrier": 78.6,
   "error": 0.5
  },
  {
   "product": "C.CC(=S)CCBr",
   "barrier": 85.0,
   "error": 0.5,
   "type": "loss of methane"
  },
  {
   "product": "CC(C)(CS)CBr",
   "barrier": 91.2,
   "error": 0.6
  },
  {
   "product": "CC(CS)CCBr",
   "barrier": 91.9,
   "error": 0.5
  }
 ]
}

{
 "reactant": "C/C(F)=C\\O.C=C1C=CN1",
 "reactions_kcal_mol": [
  {
   "product": "C=C1C[C@@H]([C@](C)(F)C=O)N1",
   "barrier": 16.7,
   "error": 0.7,
   "type": "addition"
  },
  {
   "product": "C=C1C[C@@H]([C@@](C)(F)C=O)N1",
   "barrier": 17.2,
   "error": 0.7,
   "type": "addition"
  },
  {
   "product": "C=C1NC[C@@H]1[C@@](C)(F)C=O",
   "barrier": 22.5,
   "error": 0.7,
   "type": "addition"
  },
  {
   "product": "C[C@](F)(C=O)[C@]1(C)C=CN1",
   "barrier": 23.7,
   "error": 0.7,
   "type": "addition"
  },
  {
   "product": "C[C@@](F)(C=O)C[C@@H]1C=CN1",
   "barrier": 29.1,
   "error": 0.7,
   "type": "addition"
  },
  {
   "product": "C[C@@]1(F)CC2=C[C@H](N2)[C@H]1O",
   "barrier": 32.4,
   "error": 0.7,
   "type": "[4+2] cycloaddition"
  },
  {
   "product": "C=C1N=C[C@@H]1[C@](C)(F)CO",
   "barrier": 33.3,
   "error": 0.7,
   "type": "addition"
  }
 ]
}

{
 "reactant": "CS/N=C(\\CBr)C1C=NC1=O",
 "reactions_kcal_mol": [
  {
   "product": "CS/N=C(/C=C/N=C=O)CBr",
   "barrier": 20.4,
   "error": 0.8,
   "type": "ring opening"
  },
  {
   "product": "C#N.CS/N=C(/C=C=O)CBr",
   "barrier": 48.5,
   "error": 0.8,
   "type": "retro-[2+2] cycloaddition"
  },
  {
   "product": "CSN/C(CBr)=C1\\C=NC1=O",
   "barrier": 59.6,
   "error": 0.8,
   "type": "[1,3] hydrogen shift"
  },
  {
   "product": "C=S.N=C(CBr)C1C=NC1=O",
   "barrier": 60.7,
   "error": 0.8
  }
 ]
}

{
 "reactant": "N#CC[BH2-][N+]1=C(F)OCN1",
 "reactions_kcal_mol": [
  {
   "product": "C=[NH+]N([BH2-]CC#N)C(=O)F",
   "barrier": 13.4,
   "error": 0.7,
   "type": "ring opening"
  },
  {
   "product": "BN1NCOC1(F)N=C=C",
   "barrier": 21.4,
   "error": 0.7,
   "type": "[3,3] sigmatropic shift"
  },
  {
   "product": "BN1NCOC1(F)CC#N",
   "barrier": 44.3,
   "error": 0.8,
   "type": "[1,3] shift of a group"
  }
 ]
}

{
 "reactant": "C#CC(=C)C#N.N#CC(=O)CS",
 "reactions_kcal_mol": [
  {
   "product": "N#CC1=C=CC(C(=O)CS)=NC1",
   "barrier": 27.6,
   "error": 0.8,
   "type": "[4+2] cycloaddition"
  },
  {
   "product": "N#CC1=C=CN=C(C(=O)CS)C1",
   "barrier": 29.3,
   "error": 0.8,
   "type": "[4+2] cycloaddition"
  },
  {
   "product": "C#CC1=C=NC(C(=O)CS)=NC1",
   "barrier": 37.2,
   "error": 0.8,
   "type": "[4+2] cycloaddition"
  },
  {
   "product": "C=C(C#N)C1=CN=C=C(CS)O1",
   "barrier": 47.6,
   "error": 0.9,
   "type": "[4+2] cycloaddition"
  },
  {
   "product": "C#CC1(C#N)CN=C=C(CS)O1",
   "barrier": 54.6,
   "error": 0.8,
   "type": "[4+2] cycloaddition"
  }
 ]
}